Lowest calculated barriers found (gas phase, no zero-point energy; products apart; machine-learned potential, ±3 kJ/mol)

Reactions of CC(O)O/C(O)=C(/F)S
1. CC=O.O=C(O)C(F)S; activation energy 96 kJ/mol; reaction energy -46 kJ/mol  (loss of acetaldehyde)
2. CC=O.OC(O)=C(F)S; activation energy 187 kJ/mol; reaction energy 69 kJ/mol  (loss of acetaldehyde)
3. C=CO.OC(O)=C(F)S; activation energy 222 kJ/mol; reaction energy 108 kJ/mol
4. CC(O)OC(O)=C=S.F; activation energy 238 kJ/mol; reaction energy 95 kJ/mol  (loss of hydrogen fluoride)
5. C[C@H](O)[C@](F)(S)C(=O)O; activation energy 243 kJ/mol; reaction energy -121 kJ/mol  ([1,3] shift of a group)